Computed reactions, easiest found (gas phase, no zero-point energy; products apart; closed-shell steps only; ±0.7 kcal/mol)

CN1P(O)CCCC1(C)N

| product | reaction energy (kcal/mol) | barrier (kcal/mol) |
|---|---|---|
| CN1P=CCCC1(C)N.O | +35.1 | 65.4 |
| CNP(O)CC/C=C(\C)N | +15.5 | 68.5 |
| CNP(O)CCCC(C)=N | +12.8 | 72.5 |

C=C(C)C(=N)CON

| product | reaction energy (kcal/mol) | barrier (kcal/mol) |
|---|---|---|
| CC1CNOCC1=N | -13.4 | 54.0 |
| C=C(C)C(=N)C=O.N | -32.3 | 66.6 |